[1,6] hydrogen shift: 8 computed examples (gas phase, no zero-point energy; closed-shell steps only; machine-learned potential)

barrier, reaction energy in kJ/mol
C=C(O)C(O)C#CP → CC(=[OH+])C(O)C#C[PH-]: 140 ± 2, 106 ± 2
N=C=CC=C(O)O → [NH2+]=C=C/C=C(\[O-])O: 59 ± 2, 11 ± 2
CCC1N=C=N/C(=N\CN)O1 → CCC1N[C]N=C(/N=C/N)O1: 319 ± 3, -59 ± 3
C=C/C(BC)=C/N[SiH2]S → CB/C(=C/C)[CH-]/[NH+]=[SiH]/S: 324 ± 3, 127 ± 3
C=C(O)N(C)/N=C/O → C/C(O)=[N+](C)\N=C\[O-]: 194 ± 2, 5 ± 2
CC1=CC(C)C=C=N1 → CC1=CC(C)=N[C]C1: 180 ± 2, 44 ± 9
CC/C(C)=C(/F)C(Cl)=C=O → C/C=C(C)\C(F)=C(\Cl)[C]O: 221 ± 3, 160 ± 3
CC1=CC(C)C=C=N1 → CC1=C[C]N=C(C)C1: 196 ± 2, 31 ± 2